Calculated start, saddle point and product (electronic energies, gas phase; machine-learned potential, ±0.6 kcal/mol)

C=C1COCN=C1C → CC1=C(C)N=COC1 ([1,5] hydrogen shift)

17
reactant, positions in Å
C 1.206 1.661 0.201
C 0.367 0.685 -0.159
C -0.427 0.724 -1.430
O -0.489 -0.575 -1.981
C -1.140 -1.447 -1.087
N -0.627 -1.479 0.262
C 0.103 -0.509 0.671
C 0.678 -0.585 2.053
H 1.364 2.517 -0.441
H 1.751 1.632 1.133
H -1.444 1.089 -1.228
H 0.035 1.372 -2.169
H -1.036 -2.442 -1.512
H -2.208 -1.200 -1.022
H 0.362 0.269 2.654
H 0.344 -1.504 2.524
H 1.767 -0.577 2.017

17
transition state, 58.7 kcal/mol above the reactant
C -1.507 0.583 -0.193
C -0.123 0.758 -0.480
C 0.245 0.090 -1.767
O -0.084 -1.356 -1.654
C -0.291 -1.694 -0.368
N 0.554 -1.169 0.590
C 0.646 0.134 0.605
C 1.340 0.851 1.704
H -2.224 0.756 -0.989
H -1.864 0.862 0.794
H -0.336 0.458 -2.608
H 1.308 0.141 -1.986
H -0.660 -2.701 -0.244
H -1.449 -0.737 -0.096
H 1.643 0.157 2.483
H 0.671 1.608 2.116
H 2.214 1.378 1.322

17
product, -7.2 kcal/mol relative to the reactant
C -1.195 1.497 -0.319
C -0.319 0.289 -0.365
C -0.301 -0.428 -1.683
O 0.141 -1.787 -1.577
C 1.050 -2.023 -0.613
N 1.298 -1.311 0.408
C 0.477 -0.168 0.610
C 0.617 0.394 1.987
H -0.949 2.178 -1.139
H -1.098 2.048 0.611
H -1.303 -0.477 -2.108
H 0.344 0.088 -2.405
H 1.562 -2.963 -0.776
H -2.244 1.219 -0.444
H 0.393 -0.381 2.720
H -0.038 1.241 2.166
H 1.649 0.702 2.154

Bond lengths, start to saddle to product (Å; atoms in order): C5-H14 1.10, 1.53, 4.63; C1-H14 4.62, 1.32, 1.09


CO[C@H]1CSN(C)[C@@]1(C)S → COC1CS[NH+](C)C1(C)[S-] ([1,3] hydrogen shift)

23
reactant, positions in Å
C -1.575 -2.589 1.110
O -1.174 -1.236 1.116
C -0.243 -0.941 0.105
C -0.896 -0.987 -1.288
S -0.114 0.330 -2.215
N -0.222 1.294 -0.774
C 0.336 2.621 -0.968
C 0.354 0.484 0.319
C 1.881 0.414 0.298
S -0.211 1.134 1.928
H -2.148 -2.839 0.214
H -2.201 -2.735 1.984
H -0.706 -3.252 1.171
H 0.580 -1.664 0.152
H -1.958 -0.772 -1.182
H -0.748 -1.937 -1.796
H 1.392 2.622 -1.257
H 0.217 3.181 -0.042
H -0.237 3.123 -1.746
H 2.231 -0.244 1.092
H 2.322 1.397 0.452
H 2.221 0.027 -0.663
H 0.745 2.069 2.002

23
transition state, 23.0 kcal/mol above the reactant
C -0.848 -2.962 0.839
O -0.700 -1.589 1.136
C -0.330 -0.829 0.023
C -1.446 -0.599 -0.992
S -0.726 0.636 -2.079
N -0.130 1.517 -0.677
C 0.931 2.462 -1.033
C 0.155 0.551 0.503
C 1.608 0.479 0.920
S -0.946 1.379 1.687
H -1.674 -3.140 0.147
H -1.061 -3.465 1.777
H 0.070 -3.372 0.407
H 0.502 -1.321 -0.502
H -2.341 -0.223 -0.499
H -1.673 -1.481 -1.587
H 1.824 1.948 -1.385
H 1.159 3.053 -0.150
H 0.554 3.117 -1.816
H 1.679 -0.261 1.717
H 1.957 1.430 1.314
H 2.249 0.158 0.097
H -0.968 2.013 0.164

23
product, +15.9 kcal/mol relative to the reactant
C -0.546 -2.967 0.644
O -0.521 -1.626 1.089
C -0.367 -0.710 0.048
C -1.594 -0.563 -0.841
S -1.176 0.845 -1.880
N -0.114 1.600 -0.656
C 1.168 2.020 -1.263
C -0.094 0.677 0.652
C 1.280 0.716 1.294
S -1.389 1.360 1.647
H -1.425 -3.170 0.027
H -0.589 -3.589 1.531
H 0.353 -3.211 0.071
H 0.490 -1.003 -0.582
H -2.466 -0.350 -0.227
H -1.746 -1.410 -1.508
H 1.720 1.139 -1.570
H 1.727 2.589 -0.526
H 0.958 2.639 -2.131
H 1.230 0.037 2.142
H 1.502 1.710 1.674
H 2.077 0.373 0.628
H -0.633 2.393 -0.251

Bond lengths, start to saddle to product (Å; atoms in order): S10-H23 1.34, 1.65, 2.29; N6-H23 3.04, 1.29, 1.03


COC1(N)COOS1 → COC(N)(C[O-])[S+]=O (ring opening)

15
reactant, positions in Å
C 0.574 -0.464 1.856
O -0.076 0.592 1.153
C -0.017 0.485 -0.241
N 1.355 0.479 -0.669
C -0.801 -0.747 -0.772
O -1.637 -0.362 -1.844
O -2.287 0.839 -1.284
S -1.004 1.850 -0.976
H 1.636 -0.497 1.625
H 0.126 -1.432 1.623
H 0.424 -0.249 2.908
H 1.411 0.430 -1.677
H 1.815 1.331 -0.371
H -1.402 -1.147 0.045
H -0.125 -1.499 -1.173

15
transition state, 3.8 kcal/mol above the reactant
C -0.086 -0.533 1.837
O -0.248 0.635 1.038
C 0.156 0.519 -0.281
N 1.578 0.548 -0.382
C -0.411 -0.733 -1.039
O -1.776 -0.664 -1.204
O -2.120 1.044 -1.051
S -0.740 1.759 -1.267
H 0.901 -0.974 1.695
H -0.864 -1.263 1.614
H -0.191 -0.203 2.865
H 1.902 0.554 -1.338
H 1.955 1.342 0.118
H -0.201 -1.607 -0.419
H 0.137 -0.815 -1.983

15
product, -0.8 kcal/mol relative to the reactant
C -0.147 -0.571 1.830
O -0.353 0.587 1.022
C 0.110 0.487 -0.275
N 1.544 0.544 -0.328
C -0.375 -0.791 -1.037
O -1.684 -1.042 -0.897
O -2.099 1.591 -1.231
S -0.636 1.849 -1.231
H 0.880 -0.925 1.748
H -0.849 -1.356 1.552
H -0.341 -0.256 2.850
H 1.905 0.453 -1.267
H 1.891 1.398 0.087
H 0.168 -1.614 -0.540
H -0.025 -0.743 -2.080

Changing bonds at start, saddle and product (Å; atoms numbered as listed): O6-O7 1.48, 1.75, 2.69